Calculated reaction energies (electronic energies, gas phase; relative to separate molecules; ±4 kJ/mol)

Reactant: CC1NNN1O.Cn1[nH]c(=O)sc1=O
Product: C[C@H]1NN([C@@]2(O)NN(C)C(=O)S2)N1O
Reaction energy: -16 kJ/mol